Calculated reaction energies (gas phase, no zero-point energy; reactants and products apart; closed-shell steps only; from a machine-learned potential)

O=C(NS)[C:2]#[CH:1].c1c[cH:4]c([SH:3])o1 → O=C(NS)/[CH:2]=[CH:1]/[CH:4]1C=COC1=[S:3] (addition): broken S3-H5; formed C1-C4, C2-H5; ΔE = -158 ± 4 kJ/mol

SNC(C#[CH:1])=[O:2].S[c:3]1occ[cH:4]1 → SNC1=C=[CH:1][C@:3]2(S)OC=C[C@@H:4]2[O:2]1 ([4+2] cycloaddition): formed C1-C3, O2-C4; ΔE = +80 ± 4 kJ/mol


CP(C)[CH:2](C(O)=[O:1])[C:3](=O)[OH:4] → CP(C)[CH:2]=C(O)[OH:1].O=[C:3]=[O:4] (loss of carbon dioxide): broken C2-C3, O4-H5; formed O1-H5; ΔE = +47 ± 3 kJ/mol

C[P:4](C)[CH:3](C(=O)O)[C:1](=O)[OH:2] → C[P:4](C)[OH:2].O=C(O)[CH:3]=[C:1]=O (fragmentation): broken C1-O2, C3-P4; formed O2-P4; ΔE = +96 ± 3 kJ/mol


C(=C1\CC[C:3]2=C1CCO2)/[CH2:2][Br:1] → C(C1=C2CCO[C:3]2([Br:1])CC1)=[CH2:2] ([1,5] shift of a group): broken Br1-C2; formed Br1-C3; ΔE = -8 ± 3 kJ/mol

BrC/C=C1/CCC2=[C:1]1C[CH2:2][O:3]2 → BrC/C=C1/CCC(=[O:3])[C:1]12C[CH2:2]2 ([1,3] shift of a group): broken C2-O3; formed C1-C2; ΔE = +8 ± 3 kJ/mol

BrC/[CH:1]=C1\C2=C(OCC2)[CH2:3][CH2:2]1 → BrC[CH:1]1/C(=C2\CCOC2=[CH2:3])[CH2:2]1 ([1,5] shift of a group): broken C2-C3; formed C1-C2; ΔE = +131 ± 3 kJ/mol

Br[CH2:1]/C=C1/CC[C:2]2=C1CCO2 → Br/[CH:1]=C\C1=C2CCO[CH:2]2CC1 ([1,5] hydrogen shift): broken C1-H3; formed C2-H3; ΔE = +35 ± 3 kJ/mol


ClCO[CH:1]1CC[S:2]1 → ClC/[O+]=[CH:1]/CC[S-:2] (ring opening): broken C1-S2; ΔE = +206 ± 9 kJ/mol

ClCO[CH:1]1C[CH2:2][S:3]1 → ClCO[CH2:1]C[CH:2]=[S:3] (rearrangement): broken C1-S3, C2-H4; formed C1-H4; ΔE = +17 ± 2 kJ/mol

ClCO[CH:1]1[CH2:2][CH2:3][S:4]1 → ClCO[CH:1]=[S:4].[CH2:2]=[CH2:3] (retro-[2+2] cycloaddition): broken C1-C2, C3-S4; ΔE = +85 ± 2 kJ/mol

Cl[CH2:1][O:2][CH:3]1CC[S:4]1 → Cl[CH2:1][S:4]CC[CH:3]=[O:2] (rearrangement): broken C1-O2, C3-S4; formed C1-S4; ΔE = -44 ± 2 kJ/mol


CCC/[CH:1]=[CH:2]/P.O[C@H]1C[C@@H]1[OH:3] → CCC[CH2:1][C@H:2](P)[O:3][C@H]1C[C@@H]1O (addition): broken O3-H4; formed C1-H4, C2-O3; ΔE = -60 ± 3 kJ/mol

CCC/[CH:1]=[CH:2]/P.O[C@H]1C[C@@H:3]1O → CCC[C@@H:1]([CH2:2]P)[C@:3]1(O)C[C@@H]1O (addition): broken C3-H4; formed C1-C3, C2-H4; ΔE = -113 ± 3 kJ/mol


C[CH:1](C)OCBr.NSC(O)[CH:2]=[O:3] → C[C:1](C)(OCBr)[C@H:2]([C@@H](O)SN)[OH:3] (addition): broken C1-H4; formed C1-C2, H4-O3; ΔE = -46 ± 4 kJ/mol